Computed reactions, easiest found (electronic energies, gas phase; reactants and products apart; closed-shell steps only; ±0.7 kcal/mol)

Reactions of CCC(=C=O)CC/N=C\S
→ C=NC(S)C(=O)C(=C)CC: ΔE = +1.3 kcal/mol, activation energy 47.1 kcal/mol  ([3,3] sigmatropic shift)
→ C/C=C1\CCNC(S)C1=O: ΔE = -19.3 kcal/mol, activation energy 47.9 kcal/mol
→ C=NC=S.CCC(C)=C=O: ΔE = +22.8 kcal/mol, activation energy 60.6 kcal/mol
→ C=C.OC#CCC/N=C\S: ΔE = +56.1 kcal/mol, activation energy 71.4 kcal/mol  (loss of ethylene)
→ C[C@H]1C(=C=O)CCN[C@@H]1S: ΔE = -13.6 kcal/mol, activation energy 94.2 kcal/mol

Reactions of C#CC(C=N)(CC)NNC
→ C=C.C=C=C(C=N)NNC: ΔE = +20.8 kcal/mol, activation energy 57.4 kcal/mol  (loss of ethylene)

Reactions of C=C(P)C=O.OC=C1CC1
→ O=CC(P)CC1(C=O)CC1: ΔE = -43.8 kcal/mol, activation energy 16.3 kcal/mol  (addition)
→ CC(P)(C=O)C1(C=O)CC1: ΔE = -42.6 kcal/mol, activation energy 29.5 kcal/mol  (addition)